Computed reactions and their energies (gas phase, no zero-point energy; reactants and products apart)

**CC1(C=O)C=CC1**
- C=C/C=C(/C)C=O: ΔE = -13 ± 1 kcal/mol
- C[C@@]12C=C[C@@H]1[C@@H]2O: ΔE = +28 ± 1 kcal/mol
- C[C@@]12C=C[C@@H]1OC2: ΔE = +23 ± 1 kcal/mol

**CC(CF)C(=C=O)SCCBr**
- C=C.CC(CF)C(=S)C(=O)Br: ΔE = +20 ± 1 kcal/mol
- C[C@@H]1[C@H](F)[C@@]1(C=O)SCCBr: ΔE = +11 ± 1 kcal/mol
- C=CBr.CC(CF)C(=S)C=O: ΔE = +25 ± 1 kcal/mol
- C=C(C)C(=C=O)SCCBr.F: ΔE = +6 ± 1 kcal/mol
- CC(C#CO)CF.S=CCBr: ΔE = +55 ± 1 kcal/mol
- CC(C=C=O)CF.S=CCBr: ΔE = +25 ± 1 kcal/mol
- C/C=C\F.OC#CSCCBr: ΔE = +55 ± 1 kcal/mol
- C[C@@H](CF)C1=C(O)[C@@H](Br)CS1: ΔE = -13 ± 1 kcal/mol

**CC(=O)SN.CC(CN)N=S**
- CC(=O)N(SSN)C(C)CN: ΔE = -48 ± 2 kcal/mol
- C=C(OSNC(C)CN)SN: ΔE = -4 ± 2 kcal/mol